Substituent effects on [R]c1ccccc1 with vinyl alcohol (addition), computed (electronic energies, gas phase; relative to separate molecules; lowest routes found; ±2 kJ/mol)

R = methyl: C=CO.Cc1ccccc1 → CC1=CCC(CC=O)C=C1

R,barrier / kJ/mol,reaction energy / kJ/mol
chloromethyl,189,5
carboxy,190,14
ethyl,192,11
acetoxy,193,8
methyl,195,10